Lowest calculated barriers found (gas phase, electronic energies; products apart; from a machine-learned potential)

From C=C(C)C(CC)(NCF)OC
  C=NC(CC)(OC)C(=C)C.F   activation energy 177 ± 3 kJ/mol, reaction energy 63 ± 3 kJ/mol
  C=O.CCC(NCF)=C(C)C   activation energy 195 ± 3 kJ/mol, reaction energy 44 ± 3 kJ/mol
  C=C(C)/C(CC)=N/CF.CO   activation energy 264 ± 3 kJ/mol, reaction energy 64 ± 3 kJ/mol
  CCC(C)(CC)C(=O)NCF   activation energy 376 ± 3 kJ/mol, reaction energy -160 ± 3 kJ/mol
  C=C(C)C(N)(CC)OCCF   activation energy 480 ± 4 kJ/mol, reaction energy -15 ± 3 kJ/mol

From C/C(N)=C/N=C=C=C(F)F
  Cc1cnc(C=C(F)F)[nH]1   activation energy 140 ± 3 kJ/mol, reaction energy -237 ± 3 kJ/mol

From OC1(O)CC1(O)CS
  C=C(O)CC(=O)O.S   activation energy 150 ± 2 kJ/mol, reaction energy -84 ± 2 kJ/mol
  CC(O)(CS)C(=O)O   activation energy 195 ± 2 kJ/mol, reaction energy -160 ± 2 kJ/mol
  C=C(O)C(=O)CS.O   activation energy 199 ± 2 kJ/mol, reaction energy -38 ± 2 kJ/mol
  O.O=C1CC1(O)CS   activation energy 203 ± 2 kJ/mol, reaction energy 96 ± 2 kJ/mol
  CC(O)(O)C(=O)CS   activation energy 254 ± 9 kJ/mol, reaction energy -102 ± 2 kJ/mol